Loss of hydrogen, calculated (gas phase, no zero-point energy; closed-shell steps only; from a machine-learned potential, ±2 kJ/mol)

barrier in kJ/mol
C=C(CN)CC(C)[SiH3] → CC1CC(CN)=C[SiH2]1.[H][H]: 329
OC1N=CNCO1 → OC1=NC=NCO1.[H][H]: 282
CC/C(=C/O)NP → CC/C(C=O)=N/P.[H][H]: 332
C[SiH2]/C(C)=C\C(C)=N → CC1=CC(C)=N[SiH]1C.[H][H]: 194
CC1(C)CS[SiH2]C1=O → C[C@]12CS[Si@H](C1)C2=O.[H][H]: 352
[BH3-]O/C(C)=[O+]\CN(C)C → BOC(=C)OCN(C)C.[H][H]: 167
N/C(=C/S)OC[SiH3] → S/C=C1/N[SiH2]CO1.[H][H]: 213
CC1=C(O)C(C)CO1 → C=C1OCC(C)C1=O.[H][H]: 263
CC(O)[BH-]1[OH+]C1(C)O → C[C@H](O)B1O[C@@]1(C)O.[H][H]: 202
C/C=C(\O)C(F)(CO)CO → C/C=C(\O)C(F)(C=O)CO.[H][H]: 408